Computed barriers and reaction energies (gas phase, electronic energies; products apart; closed-shell steps only; machine-learned potential)

C/N=C\COC(=[CH2:1])[CH:2](C)[S:3][CH3:4]>>C/N=C\CO/C([CH3:1])=[CH:2]/C.[S:3]=[CH2:4]
broken C2–S3, C4–H5; formed C1–H5
Ea = 191 ± 3 kJ/mol, ΔE 112 ± 3 kJ/mol

C/N=C\COC(=[CH2:1])[CH:2](C)[S:3][CH3:4]>>C/N=C\CO/C([CH3:1])=[CH:2]\C.[S:3]=[CH2:4]
broken C2–S3, C4–H5; formed C1–H5
Ea = 192 ± 3 kJ/mol, ΔE 121 ± 3 kJ/mol

C/N=C\C[O:3][C:2](C(C)SC)=[CH2:1]>>C/N=C\C[OH:3].CSC(C)[C:2]#[CH:1]
broken C1–H4, C2–O3; formed O3–H4
Ea = 352 ± 3 kJ/mol, ΔE 150 ± 3 kJ/mol

C[C:1]#C/C(N)=N\[CH3:2]>>C[CH:1]=C=C(N)N=[CH2:2]
broken C2–H3; formed C1–H3
Ea = 173 ± 2 kJ/mol, ΔE 53 ± 2 kJ/mol

CC#C/C([NH2:1])=[N:2]\C>>CC#CC(=[NH:1])[NH:2]C
broken N1–H3; formed N2–H3
Ea = 190 ± 2 kJ/mol, ΔE -4 ± 2 kJ/mol

CC#[C:1]/[C:2](=N\C)[NH2:3]>>CC#[CH:1].CN=[C:2]=[NH:3]
broken C1–C2, N3–H4; formed C1–H4
Ea = 336 ± 2 kJ/mol, ΔE 106 ± 2 kJ/mol

CC[C:2](=C=[CH2:1])[CH2:3][CH:4](C)C>>CC[C:2]#C[CH3:1].C[C:4](C)=[CH2:3]
broken C2–C3, C4–H5; formed C1–H5
Ea = 236 ± 2 kJ/mol, ΔE 84 ± 2 kJ/mol

CC(C)C[C:2](=C=[CH2:1])[CH2:3][CH3:4]>>CC(C)C[C:2]#C[CH3:1].[CH2:3]=[CH2:4]
broken C2–C3, C4–H5; formed C1–H5
Ea = 241 ± 2 kJ/mol, ΔE 102 ± 2 kJ/mol

CC(C)CC(C[CH3:3])=[C:2]=[CH2:1]>>CC(C)CC1=[CH:2][CH2:1][CH2:3]C1
broken C3–H4; formed C1–C3, C2–H4
Ea = 445 ± 2 kJ/mol, ΔE -117 ± 2 kJ/mol

CC1=[C:4](F)[C@H](C)C[C@:3]1(C)[O:2][CH3:1]>>CC1=[C:3](C)C[C@@H](C)[C@@H:4]1F.[CH2:1]=[O:2]
broken C1–H5, O2–C3; formed C4–H5
Ea = 205 ± 3 kJ/mol, ΔE 44 ± 3 kJ/mol

CC1=C(F)[C@H](C)C[C@@:2]1([O:1]C)[CH3:3]>>CC1=C(F)C(C)C[C:2]1=[CH2:3].C[OH:1]
broken O1–C2, C3–H4; formed O1–H4
Ea = 264 ± 3 kJ/mol, ΔE 64 ± 3 kJ/mol

CC1=C(F)[C@H](C)C[C@:3]1(C)[O:2][CH3:1]>>CC1=C(F)[C@H](C)C[C@H:3]1C.[CH2:1]=[O:2]
broken C1–H4, O2–C3; formed C3–H4
Ea = 325 ± 9 kJ/mol, ΔE 57 ± 3 kJ/mol

CO[C@@]1(C)[CH2:1][C@@H](C)[C:2](F)=[C:3]1C>>CO[C@@]1(C)[C@@H:1]2[C@@H](C)[C@H:2](F)[C@:3]12C
broken C1–H4; formed C1–C3, C2–H4
Ea = 411 ± 9 kJ/mol, ΔE 133 ± 3 kJ/mol

CO[C@@]1(C)C[C@@H:1](C)[C:2]([F:3])=C1C>>COC1(C)C[C:1](C)=[C:2]=C1C.[FH:3]
broken C1–H4, C2–F3; formed F3–H4
Ea = 475 ± 3 kJ/mol, ΔE 298 ± 3 kJ/mol

C[C:1](CCO[NH2:3])=[NH:2]>>C[C:1]1([NH2:2])CCO[NH:3]1
broken N3–H4; formed C1–N3, N2–H4
Ea = 205 ± 2 kJ/mol, ΔE -48 ± 2 kJ/mol

NOCCC([CH3:1])=[NH:2]>>NOCCC(=[CH2:1])[NH2:2]
broken C1–H3; formed N2–H3
Ea = 280 ± 2 kJ/mol, ΔE 12 ± 2 kJ/mol

CC(=N)C[CH2:1][O:2][NH2:3]>>CC(=N)C[CH:1]=[O:2].[NH3:3]
broken C1–H4, O2–N3; formed N3–H4
Ea = 291 ± 2 kJ/mol, ΔE -135 ± 2 kJ/mol

C[C:1](=[NH:2])[CH2:3]CON>>C[C:1]#[N:2].NOC[CH3:3]
broken C1–C3, N2–H4; formed C3–H4
Ea = 417 ± 2 kJ/mol, ΔE 19 ± 2 kJ/mol

NOCC[C:2]([CH3:1])=[NH:3]>>NOCC[C:2]#[N:3].[CH4:1]
broken C1–C2, N3–H4; formed C1–H4
Ea = 417 ± 2 kJ/mol, ΔE 17 ± 2 kJ/mol

CC(Br)[C:1](=C=[CH:2]O)[CH2:3][SH:4]>>CC(Br)[C:1]#C[CH2:2]O.[CH2:3]=[S:4]
broken C1–C3, S4–H5; formed C2–H5
Ea = 192 ± 3 kJ/mol, ΔE 136 ± 3 kJ/mol

OC=C=C(CS)[CH:2]([CH3:1])[Br:3]>>OC=C=C(CS)[CH:2]=[CH2:1].[BrH:3]
broken C1–H4, C2–Br3; formed Br3–H4
Ea = 193 ± 3 kJ/mol, ΔE 86 ± 3 kJ/mol

CC(Br)C(CS)=[C:1]=C[OH:2]>>CC(Br)/C(CS)=[CH:1]\C=[O:2]
broken O2–H3; formed C1–H3
Ea = 209 ± 3 kJ/mol, ΔE -91 ± 3 kJ/mol

O[CH:4]=C=[C:3](CS)[CH:2](Br)[CH3:1]>>Br[CH:2]=[CH2:1].O[CH2:4]C#[C:3]CS
broken C1–H5, C2–C3; formed C4–H5
Ea = 270 ± 3 kJ/mol, ΔE 141 ± 3 kJ/mol

CC(Br)C(C[SH:3])=[C:1]=[CH:2]O>>CC(Br)C1=[C:1]([CH2:2]O)[S:3]C1
broken S3–H4; formed C1–S3, C2–H4
Ea = 279 ± 4 kJ/mol, ΔE -57 ± 3 kJ/mol

CC(Br)C(C[SH:3])=[C:1]=[CH:2]O>>C[C@H](Br)C1=[CH:1][C@H:2](O)[S:3]C1
broken S3–H4; formed C1–H4, C2–S3
Ea = 288 ± 3 kJ/mol, ΔE -141 ± 3 kJ/mol